Calculated barriers (gas phase, no zero-point energy; machine-learned potential, ±0.6 kcal/mol)

reaction, barrier (kcal/mol)
CC(C)(F)/C=N\C=O -> CC1(C)OC=NC1F | 54.5
CC(C)(F)/C=N\C=O -> C=C(C)/C=N\C=O.F | 60.6
CC(C)(F)/C=N\C=O -> CC(C)=CN=C=O.F | 70.8
CC(C)(F)/C=N\C=O -> CO/C=N\C=C(/C)F | 76.9
CC(C)(F)/C=N\C=O -> C[C@]1(F)C=N[C@H](O)C1 | 77.8
CC(=S)B(O)O -> CC1(S)OB1O | 45.4
CC(=S)B(O)O -> C=C(S)B(O)O | 56.3
CC(=S)B(O)O -> CC=S.O=BO | 76.3
CC(=S)B(O)O -> C.[O-]B(O)C#[S+] | 85.9
OCC(=S)OC(F)(F)F -> OC(F)(F)F.S=C1CO1 | 49.8
OCC(=S)OC(F)(F)F -> OC(F)(F)F.OC=C=S | 53.4
OCC(=S)OC(F)(F)F -> FC(F)(F)OC1(S)CO1 | 57.8
OCC(=S)OC(F)(F)F -> O=C(CO)SC(F)(F)F | 61.2
OCC(=S)OC(F)(F)F -> O/C=C(/S)OC(F)(F)F | 63.4
OCC(=S)OC(F)(F)F -> OC1(OC(F)(F)F)CS1 | 71.1
O=S([O-])Cc1ccc(F)cc1 -> [O-]/S(O)=C\c1ccc(F)cc1 | 41.6
O=S([O-])Cc1ccc(F)cc1 -> [O-]/S(O)=C/c1ccc(F)cc1 | 42.1
O=S([O-])Cc1ccc(F)cc1 -> C=S=O.[O-]c1ccc(F)cc1 | 67.3
O=S([O-])Cc1ccc(F)cc1 -> O=S(O)Cc1c[c-]c(F)cc1 | 76.0